Calculated reactions, lowest barriers found (gas phase, electronic energies; reactants and products apart)

{"reactant": "F/C=C\\CCl.O=CO", "reactions_kcal_mol": [{"product": "O=COC(F)CCCl", "barrier": 33.6, "reaction_energy": -20.2, "error": 0.6, "type": "addition"}, {"product": "O=COC(CF)CCl", "barrier": 41.5, "reaction_energy": -15.5, "error": 0.6, "type": "addition"}, {"product": "OC(O)C(F)/C=C/Cl", "barrier": 43.8, "reaction_energy": -2.1, "error": 0.6, "type": "addition"}, {"product": "OCOC(F)/C=C/Cl", "barrier": 55.8, "reaction_energy": 3.8, "error": 0.6, "type": "addition"}]}

* * *

{"reactant": "FC(F)(F)/C=C/CCl.[SiH4]", "reactions_kcal_mol": [{"product": "FC(F)(F)C([SiH3])CCCl", "barrier": 50.3, "reaction_energy": -31.8, "error": 0.6, "type": "addition"}, {"product": "FC(F)(F)CC([SiH3])CCl", "barrier": 50.6, "reaction_energy": -31.7, "error": 2.1, "type": "addition"}, {"product": "FC(F)/C=C/CCl.F[SiH3]", "barrier": 74.7, "reaction_energy": -37.5, "error": 0.7}]}